Calculated reactions (gas phase, electronic energies; closed-shell steps only)

Reactions of N[C@@H]1COC(=O)[C@H]1B(O)O
1. NC1C=C(OB(O)O)OC1; barrier 170 ± 3 kJ/mol
2. NC(C=C=O)COB(O)O; barrier 187 ± 3 kJ/mol
3. N[C@@H]1CO[C@@]2(O)OB(O)[C@@H]12; barrier 208 ± 3 kJ/mol
4. N=CCO/C(O)=C\B(O)O; barrier 241 ± 3 kJ/mol
5. N.O=C1OC=CC1B(O)O; barrier 291 ± 3 kJ/mol
6. N[C@H](C=O)[C@@H](C=O)B(O)O; barrier 346 ± 3 kJ/mol

---

Reactions of CS(=O)(=O)C1CCOC1=O
1. CS(=O)(O)=C1CCOC1=O; barrier 236 ± 3 kJ/mol
2. CS(=O)(=O)C1=C(O)OCC1; barrier 273 ± 3 kJ/mol
3. C=S(=O)(O)C1CCOC1=O; barrier 274 ± 3 kJ/mol
4. CS1(=O)=CCCOC(=O)O1; barrier 292 ± 3 kJ/mol
5. CS(=O)(=O)C(=C=O)CCO; barrier 345 ± 3 kJ/mol
6. C=COC(=O)C=S(C)(=O)O; barrier 431 ± 3 kJ/mol

---

Reactions of C=CCC1CCOC1=O
1. C=CC.O=C1C=CCO1; barrier 230 ± 2 kJ/mol
2. C=CCOC1=CCCO1; barrier 255 ± 2 kJ/mol
3. O=C1C[C@@H]2C[C@H]1CCO2; barrier 276 ± 2 kJ/mol
4. O[C@@]12CC=C[C@@H]1CCO2; barrier 300 ± 2 kJ/mol
5. C[C@@H]1C[C@]12CCOC2=O; barrier 317 ± 9 kJ/mol
6. C=CCC(C=O)CC=O; barrier 340 ± 2 kJ/mol
7. C=CCC(=C=O)CCO; barrier 340 ± 2 kJ/mol
8. C=C/C=C/CCOC=O; barrier 389 ± 8 kJ/mol